Calculated reactions (gas phase, no zero-point energy)

Reactant: CC1CSSSC1=N
Product: CC1CS(=S)SC1=N
Barrier: 44.0 ± 2.1 kcal/mol

Reactant: CC1CSSSC1=N
Product: CC1CSS(=S)C1=N
Barrier: 52.2 ± 2.1 kcal/mol

Reactant: CC1CSSSC1=N
Product: CC(C#N)CSSS
Barrier: 53.9 ± 0.6 kcal/mol

Reactant: CC1CSSSC1=N
Product: CC(=C=N)CSSS
Barrier: 58.4 ± 0.6 kcal/mol

Reactant: CC1CSSSC1=N
Product: CC(C=S)C(=N)SS
Barrier: 62.4 ± 2.1 kcal/mol

Reactant: CC1CSSSC1=N
Product: CC1=C(N)SSSC1
Barrier: 66.6 ± 0.6 kcal/mol

Reactant: CC1CSSSC1=N
Product: CCCSSSC#N
Barrier: 103.5 ± 2.1 kcal/mol